[R]CSSCc1ccco1: computed barriers for 5 substituents R (electronic energies, gas phase; products apart; closed-shell steps only; lowest routes found; from a machine-learned potential, ±1.1 kcal/mol)

R = 4-methylphenyl: Cc1ccc(CSSCc2ccco2)cc1 → Cc1ccc(C=S)cc1.SCc1ccco1

R,barrier relative to R = H / kcal/mol,reaction energy / kcal/mol
4-methylphenyl,-3,27
4-cyanophenyl,-1,29
2-oxopropyl,0,30
H,0,35
benzyl,2,29
(R = H: 73 kcal/mol)